Calculated relative energies of isomers, kcal/mol (gas phase, electronic energies; best shapes found; ±0.8 kcal/mol)

C=C1CN=C(C(O)=C=CN)O1  0.0
C=C/C=N\C(=O)C(O)=C=CN  2.4
[NH2+]=CC1=C(O)C([O-])=NC=CC1  5.1
C=C/C=N\C1(O)C(=O)/C1=C\N  29.3
C=C/C=N\C1(O)NC=C=C1O  37.7
C=C/C=N\C(=O)C([O-])=C=C[NH3+]  44.6